Computed reactions, easiest found (gas phase, electronic energies; reactants and products apart; closed-shell steps only; ±3 kJ/mol)

product, reaction energy, barrier (kJ/mol)

CNN=C=C=N.O=C1CN1
C/N=N/C(=C=N)CC(=N)O	-284	44
CN(N=C=C=N)C(=O)CN	-223	97

---

CCCC(=S)CO
CCCC1(S)CO1	70	212
CCC/C(S)=C\O	9	243  ([1,3] hydrogen shift)
CC/C=C(/S)CO	26	255
C=O.CCC.[C-]#[S+]	260	389
C=O.CCCC=S	107	420  (loss of formaldehyde)

---

CC1(C)CN1C=O
C=C(C)C/N=C\O	-6	142
CC(C)CN=C=O	-108	225
CC(C)(C)N=C=O	-125	248

---

C=C(C)C1(F)C=C(F)O1
C=C(C)/C(F)=C\C(=O)F	-148	58  (ring opening)
C=C(C)/C(F)=C/C(=O)F	-162	70  (ring opening)
C=C(C)C1=CC(F)(F)O1	-48	290  ([1,3] shift of a group)
C#CF.C=C(C)C(=O)F	82	301  (retro-[2+2] cycloaddition)

---

C=NC(CC)(CS)C(=O)OP
CCC1(C(=O)OP)CSCN1	-75	155
C=S.CC/C(=N/C)C(=O)OP	108	187
C=NC1(CC)CSC1=O.OP	61	221
CCC1(CS)C(=O)OPN1C	-96	233
C#N.CC/C(CS)=C(/O)OP	102	248  (loss of hydrogen cyanide)
C=C.C=N/C(CS)=C(\O)OP	174	283  (loss of ethylene)
CC/C(=N/CSC)C(=O)OP	-6	334
CCC1(CS)NCPOC1=O	-53	337

---

C[C@H]1C(=O)[C@H](O)[C@@H]2CCCP12
C[C@@H]1P2CCC[C@H]2[C@H]2O[C@]21O	86	230
CC(/C(O)=C/O)P1C=CCC1	116	263
CC1=C(O)[C@H](O)[C@@H]2CCCP12	28	305  ([1,3] hydrogen shift)
CC(=C=O)P1CCCC1CO	95	323
CC(C(=O)C=O)P1CCCC1	67	396